Computed barriers and reaction energies (gas phase, no zero-point energy; reactants and products apart; closed-shell steps only; ±0.6 kcal/mol)

reactant: CN[C@:1]1([OH:2])[C@H](CO)C[O:3]1
product: CN[C:1](C(CO)C[OH:3])=[O:2]
bonds: broken C1–O3, O2–H4; formed O3–H4
barrier: 20.6 kcal/mol
reaction energy: -29.9 kcal/mol

reactant: CN[C@@:1]1(O)[O:2][CH2:3][C@H:4]1CO
product: CN/[C:1](O)=[CH:4]\CO.[O:2]=[CH2:3]
bonds: broken C1–O2, C3–C4
barrier: 35.2 kcal/mol
reaction energy: 18.4 kcal/mol

reactant: CN[C@@:1]1(O)[O:2][CH2:3][C@H:4]1CO
product: CN[C:1](O)=[O:2].OC[CH:4]=[CH2:3]
bonds: broken C1–C4, O2–C3
barrier: 48.4 kcal/mol
reaction energy: -16.7 kcal/mol

reactant: C[NH:1][C@@:2]1([OH:3])OC[C@H]1CO
product: C/[N:1]=[C:2]1/OCC1CO.[OH2:3]
bonds: broken N1–H4, C2–O3; formed O3–H4
barrier: 55.6 kcal/mol
reaction energy: 10.3 kcal/mol

---

reactant: C/C=C/[C:1](CC)([NH2:2])[F:3]
product: C/C=C/[C:1](CC)=[NH:2].[FH:3]
bonds: broken C1–F3, N2–H4; formed F3–H4
barrier: 38.7 kcal/mol
reaction energy: 12.8 kcal/mol

reactant: C/[CH:1]=C/[C:2](N)(F)[CH2:3][CH3:4]
product: C[CH2:1]/C=[C:2](/N)F.[CH2:3]=[CH2:4]
bonds: broken C2–C3, C4–H5; formed C1–H5
barrier: 66.0 kcal/mol
reaction energy: 32.4 kcal/mol

reactant: CCC(F)(/[CH:2]=[CH:1]/C)[NH2:3]
product: CC[C@]1(F)[C@@H:2]([CH2:1]C)[NH:3]1
bonds: broken N3–H4; formed C1–H4, C2–N3
barrier: 78.8 kcal/mol
reaction energy: 16.3 kcal/mol

reactant: C/C=C/[C:1](F)([NH2:2])[CH2:3]C
product: C/C=C/[C:1](F)=[CH:3]/C.[NH3:2]
bonds: broken C1–N2, C3–H4; formed N2–H4
barrier: 83.0 kcal/mol
reaction energy: 19.6 kcal/mol

reactant: C/C=[CH:1]/[C:2](F)(CC)[NH2:3]
product: CC=[CH2:1].CC[C:2](F)=[NH:3]
bonds: broken C1–C2, N3–H4; formed C1–H4
barrier: 101.2 kcal/mol
reaction energy: 19.1 kcal/mol

---

reactant: CO/C(=N/[NH2:2])C(CN)=[CH2:1]
product: CO/C(N=[NH:2])=C(\CN)[CH3:1]
bonds: broken N2–H3; formed C1–H3
barrier: 34.2 kcal/mol
reaction energy: 9.6 kcal/mol

reactant: CO/C(=N/[NH2:2])C(CN)=[CH2:1]
product: COC1=C(CN)[CH2:1][NH2+:2][N-]1
bonds: formed C1–N2
barrier: 38.9 kcal/mol
reaction energy: 25.3 kcal/mol

reactant: C=C(C[NH2:1])/[C:2](=N\N)[O:3]C
product: C=C1C[NH:1]/[C:2]1=N/N.C[OH:3]
bonds: broken N1–H4, C2–O3; formed N1–C2, O3–H4
barrier: 70.5 kcal/mol
reaction energy: 27.8 kcal/mol

reactant: C=C(C[NH2:1])/[C:2](OC)=[N:3]\N
product: C=C1C[NH:1][C:2]1(OC)[NH:3]N
bonds: broken N1–H4; formed N1–C2, N3–H4
barrier: 73.0 kcal/mol
reaction energy: 19.4 kcal/mol

reactant: C=[C:1](/C(=N\N)OC)[CH2:2][NH2:3]
product: C=[CH:1]/C(=N\N)OC.[CH2:2]=[NH:3]
bonds: broken C1–C2, N3–H4; formed C1–H4
barrier: 89.3 kcal/mol
reaction energy: 22.1 kcal/mol

---

reactant: COC(CF)[OH:1].O[B:2]1OC[CH2:3]1
product: COC(CF)[O:1][B:2](O)OC[CH3:3]
bonds: broken O1–H4, B2–C3; formed O1–B2, H4–C3
barrier: 30.3 kcal/mol
reaction energy: -52.7 kcal/mol

reactant: CO[CH:1](CF)[OH:2].O[B:3]1OC[CH2:4]1
product: CO[CH:1](CF)[CH2:4]CO[B:3](O)[OH:2]
bonds: broken C1–O2, B3–C4; formed C1–C4, O2–B3
barrier: 58.3 kcal/mol
reaction energy: -52.8 kcal/mol

---

reactant: C[C@H:1]1CCC[C:2](=[S:3])[C@@H:4]1[OH:5]
product: C[C@H:1]1CCC[C@@:2]1([SH:3])[CH:4]=[O:5]
bonds: broken C1–C4, O5–H6; formed C1–C2, S3–H6
barrier: 42.3 kcal/mol
reaction energy: 3.6 kcal/mol

reactant: C[C@H:1]1[CH2:2]CCC(=[S:3])[C@@H:4]1O
product: C/[CH:1]=[CH:2]/CC/C([SH:3])=[CH:4]\O
bonds: broken C1–C4, C2–H5; formed S3–H5
barrier: 63.2 kcal/mol
reaction energy: 27.1 kcal/mol

reactant: C[C@H:1]1CCCC(=S)[C@@H:2]1[OH:3]
product: C[C:1]1=[CH:2]C(=S)CCC1.[OH2:3]
bonds: broken C1–H4, C2–O3; formed O3–H4
barrier: 75.1 kcal/mol
reaction energy: 8.3 kcal/mol

---

reactant: C[C@@H]1C[C@@:1](C)([Cl:2])[S:3][C:4]1=O
product: CC(C[C:1](C)=[S:3])[C:4](=O)[Cl:2]
bonds: broken C1–Cl2, S3–C4; formed Cl2–C4
barrier: 41.2 kcal/mol
reaction energy: 17.5 kcal/mol

reactant: C[C@@]1(Cl)C[C@@H:1](C)[C:3](=O)[S:2]1
product: CC(Cl)(C[C:1](C)=[C:3]=O)[SH:2]
bonds: broken C1–H4, S2–C3; formed S2–H4
barrier: 68.4 kcal/mol
reaction energy: 33.5 kcal/mol

reactant: C[C@@H]1C[C@:1](Cl)([CH3:2])[S:3]C1=[O:4]
product: CC(C[C:1](Cl)=[CH2:2])C(=[S:3])[OH:4]
bonds: broken C1–S3, C2–H5; formed O4–H5
barrier: 75.8 kcal/mol
reaction energy: 24.2 kcal/mol

reactant: C[C@@]1(Cl)C[C@@H:1](C)C(=[O:2])S1
product: CC1(Cl)C[C:1](C)=C([OH:2])S1
bonds: broken C1–H3; formed O2–H3
barrier: 83.7 kcal/mol
reaction energy: 19.2 kcal/mol

---

reactant: C/[C:2](Cl)=C(/Br)[NH2:3].[SiH3]CCC[SH:1]
product: C[CH:2](Cl)C(Br)=[NH:3].[SiH3]CCC[SH:1]
bonds: broken S1–H4, N3–H5; formed S1–H5, H4–C2
barrier: 24.6 kcal/mol
reaction energy: -7.7 kcal/mol

reactant: C/[C:2](=C(\N)Br)[Cl:3].SCCC[SiH3:1]
product: C/[CH:2]=C(\N)Br.SCCC[SiH2:1][Cl:3]
bonds: broken Si1–H4, C2–Cl3; formed Si1–Cl3, H4–C2
barrier: 58.3 kcal/mol
reaction energy: -39.5 kcal/mol

---

reactant: ClC(Cl)C(=[CH2:1])[NH:2][CH2:3][CH3:4]
product: ClC(Cl)C([CH3:1])=[NH:2].[CH2:3]=[CH2:4]
bonds: broken N2–C3, C4–H5; formed C1–H5
barrier: 56.1 kcal/mol
reaction energy: 17.2 kcal/mol

reactant: CC[NH:2]C(C(Cl)Cl)=[CH2:1]
product: CC/[N:2]=C(\C(Cl)Cl)[CH3:1]
bonds: broken N2–H3; formed C1–H3
barrier: 64.3 kcal/mol
reaction energy: -1.6 kcal/mol

reactant: C=C([NH:1]CC)[CH:2](Cl)Cl
product: C=C([NH2+:1]CC)[C-:2](Cl)Cl
bonds: broken C2–H3; formed N1–H3
barrier: 64.8 kcal/mol
reaction energy: 50.7 kcal/mol

reactant: CC[NH:2]C(C(Cl)Cl)=[CH2:1]
product: CC[NH2+:2]C(C(Cl)Cl)=[CH-:1]
bonds: broken C1–H3; formed N2–H3
barrier: 69.1 kcal/mol
reaction energy: 60.4 kcal/mol

reactant: C=C(C(Cl)Cl)[NH:1][CH2:2][CH3:3]
product: C=C(C(Cl)Cl)[NH2:1].[CH2:2]=[CH2:3]
bonds: broken N1–C2, C3–H4; formed N1–H4
barrier: 80.1 kcal/mol
reaction energy: 20.7 kcal/mol